Loss of formaldehyde: 6 computed examples (gas phase, no zero-point energy; products apart; closed-shell steps only; from a machine-learned potential, ±3 kJ/mol)

reaction energy, barrier in kJ/mol
C=CN(NS)C(=S)OCO | C=CN(NS)C(=O)S.C=O | 52 | 101
C#CNC(=O)N(C)N(C)CO | C#CNC(=O)N(C)NC.C=O | 78 | 193
BN(/C=N/O)C(=C)COC | BN(/C=N/O)C(=C)C.C=O | 36 | 210
COC(Cl)/C=C(\C)F | C=O.CC(F)/C=C/Cl | 64 | 237
COC(C(F)=S)=C(C)C | C=O.CC(C)=C=C(F)S | 140 | 260
C/C(C=N)=C(\C)CO | C/C=C(\C)C=N.C=O | 77 | 289